Computed reactant, transition state and product (electronic energies, gas phase; machine-learned potential, ±0.6 kcal/mol)

C[SiH](F)O[C]C1=C(Br)C1 → C=C([C]Br)[C]O[SiH](C)F (ring opening)

Start (Å)
C -1.891 0.768 2.444
Si -0.898 -0.551 1.648
F -1.790 -1.834 1.415
O -0.473 0.037 0.132
C 0.499 -0.630 -0.472
C 0.880 -0.082 -1.711
C 1.666 0.814 -2.283
Br 2.688 2.303 -1.922
C 1.764 -0.506 -2.910
H -2.772 1.005 1.848
H -2.219 0.455 3.434
H -1.298 1.676 2.554
H 0.310 -0.945 2.371
H 1.230 -0.694 -3.832
H 2.646 -1.120 -2.739

Saddle point (Å), 33.0 kcal/mol above the start
C -1.582 1.009 2.372
Si -0.644 -0.397 1.669
F -1.530 -1.704 1.670
O -0.383 -0.011 0.046
C 0.589 -0.673 -0.542
C 0.778 -0.213 -1.905
C 1.261 0.962 -2.444
Br 2.105 2.157 -1.247
C 1.337 -1.009 -2.914
H -2.504 1.175 1.816
H -1.839 0.820 3.414
H -0.987 1.921 2.328
H 0.639 -0.690 2.304
H 1.223 -0.741 -3.949
H 1.877 -1.911 -2.644

Product (Å), +27.8 kcal/mol from the start
C -1.403 1.017 2.417
Si -0.512 -0.376 1.625
F -1.475 -1.618 1.480
O -0.139 0.144 0.061
C 0.682 -0.668 -0.570
C 0.912 -0.189 -1.956
C 0.934 1.138 -2.532
Br 1.588 2.405 -1.311
C 1.185 -1.170 -2.859
H -2.312 1.259 1.868
H -1.675 0.760 3.440
H -0.773 1.907 2.444
H 0.718 -0.793 2.292
H 1.226 -0.946 -3.914
H 1.386 -2.175 -2.510

Changing bonds at start, saddle and product (Å; atoms numbered as listed): C7–C9 1.47, 2.03, 2.34


CC[C@@H](O)O[C@@H](Cl)C=N → CCC=O.N=CC(O)Cl

Start (Å)
C -1.135 -2.166 -0.288
C 0.079 -1.798 0.554
C 0.838 -0.614 0.009
O 1.271 -0.914 -1.274
O -0.047 0.517 -0.007
C 0.528 1.721 0.263
Cl 1.667 2.270 -1.068
C -0.527 2.789 0.396
N -1.775 2.592 0.324
H -0.836 -2.407 -1.306
H -1.640 -3.031 0.137
H -1.846 -1.343 -0.329
H -0.219 -1.561 1.576
H 0.777 -2.634 0.601
H 1.682 -0.352 0.658
H 1.753 -0.155 -1.618
H 1.179 1.690 1.140
H -0.145 3.791 0.570
H -1.955 1.603 0.147

Saddle point (Å), 46.9 kcal/mol above the start
C -0.943 -2.414 0.062
C 0.384 -1.953 0.636
C 1.060 -0.910 -0.183
O 0.909 -0.860 -1.460
O -0.043 0.662 -0.155
C 0.373 1.866 0.330
Cl 1.984 2.363 -0.372
C -0.602 2.980 0.022
N -1.743 2.816 -0.501
H -0.809 -2.817 -0.938
H -1.381 -3.183 0.693
H -1.637 -1.579 -0.000
H 0.289 -1.577 1.655
H 1.101 -2.782 0.685
H 1.929 -0.417 0.262
H 0.375 0.187 -1.257
H 0.560 1.809 1.403
H -0.271 3.979 0.299
H -1.884 1.823 -0.693

Product (Å), +3.6 kcal/mol from the start
C 0.214 -2.023 1.187
C 1.426 -1.988 0.277
C 1.230 -1.230 -0.998
O 0.242 -0.588 -1.282
O -1.696 0.705 0.214
C -1.203 1.944 0.496
Cl 0.321 1.861 1.509
C -0.852 2.794 -0.704
N -1.037 2.471 -1.913
H -0.647 -2.444 0.671
H 0.420 -2.635 2.063
H -0.052 -1.025 1.525
H 2.292 -1.536 0.774
H 1.754 -2.992 -0.007
H 2.062 -1.277 -1.718
H -1.042 0.199 -0.300
H -1.916 2.457 1.137
H -0.414 3.762 -0.468
H -1.451 1.541 -1.972

Changing bonds at start, saddle and product (Å; atoms numbered as listed): C3–O5 1.44, 1.92, 3.71; O4–H16 0.96, 1.19, 1.80; O5–H16 2.51, 1.27, 0.97